Calculated barriers (gas phase, electronic energies; relative to separate molecules)

C[BH:5]C.c1co[c:4]([CH2:1]N=[N+:2]=[N-:3])c1>>C[BH-:5](C)/[N+:2](N=[CH2:1])=[N:3]/[c:4]1ccco1
broken C1-C4; formed N2-B5, N3-C4
barrier 52.0 ± 1.0 kcal/mol

N(=[N+]=[N-:2])[CH3:1].[O+](=[CH2:3])[O-:4]>>N(/N=[N:2]\[CH2:3]O[OH:4])=[CH2:1]
broken C1-H5; formed N2-C3, H5-O4
barrier 17.9 ± 0.5 kcal/mol

C=[O+:2][O-:3].CN=[N+]=[N-:1]>>C/N=N/[N:1]=[O:3].C=[O:2]
broken O2-O3; formed N1-O3
barrier 22.6 ± 0.5 kcal/mol

[N-]=[N+]=[N:2][CH3:1].[O+](=[CH2:3])[O-:4]>>[N-]=[N+]=[N:2][CH2:3]O[O:4][CH3:1]
broken C1-N2; formed C1-O4, N2-C3
barrier 35.4 ± 0.5 kcal/mol

N#Cc1cc[c:1](CN=[N+]=[N-])[cH:2]c1.[O+](=[CH2:3])[O-:4]>>N#CC1=C[C@@H:2]2[C@:1](CN=[N+]=[N-])(C=C1)[O:4]O[CH2:3]2
formed C1-O4, C2-C3
barrier 6.2 ± 1.1 kcal/mol

N#C[c:1]1ccc(CN=[N+]=[N-])c[cH:2]1.[O+](=[CH2:3])[O-:4]>>N#C[C@@:1]12C=CC(CN=[N+]=[N-])=C[C@@H:2]1[CH2:3]O[O:4]2
formed C1-O4, C2-C3
barrier 9.7 ± 1.1 kcal/mol

C=[O+:2][O-:3].N#Cc1ccc([CH2:1]N=[N+]=[N-])cc1>>C=[O:2].N#Cc1ccc([CH:1](N=[N+]=[N-])[OH:3])cc1
broken C1-H4, O2-O3; formed C1-O3, H4-O3
barrier 16.9 ± 1.1 kcal/mol

C[N:1]=[N+]=[N-:2].O[CH:4]=[O:3]>>C[N:1]1N=[N:2][O:3][CH:4]1O
formed N1-C4, N2-O3
barrier 27.9 ± 0.5 kcal/mol

C(=[O:3])[OH:4].C[N:1]=[N+:2]=[N-]>>C[NH:1][O:3]C=[O:4].N#[N:2]
broken N1-N2, O4-H5; formed N1-O3, N1-H5
barrier 38.2 ± 0.5 kcal/mol

C[N:1]=[N+]=[N-:2].O[CH:4]=[O:3]>>C[N:1]1N=[N:2][CH:4](O)[O:3]1
formed N1-O3, N2-C4
barrier 42.8 ± 0.5 kcal/mol